Calculated reactions, lowest barriers found (electronic energies, gas phase; relative to the pair in contact; products in contact; closed-shell steps only; machine-learned potential)

Reactant: CC(=C=O)C1CO1.[Cl-]
Product: C=CC(C)=C=O.[O-]Cl
Reaction energy: 216 ± 2 kJ/mol
Barrier: 293 ± 2 kJ/mol


Reactant: CC(S)=C=O.[Br-]
Product: CC(Br)=C=O.[SH-]
Reaction energy: 178 ± 2 kJ/mol
Barrier: 293 ± 9 kJ/mol


Reactant: O=C=CCc1ccc(Cl)cc1.[CH2-]C#N
Product: CC#N.[O-]C#CCc1ccc(Cl)cc1
Reaction energy: -55 ± 4 kJ/mol
Barrier: 17 ± 4 kJ/mol

Reactant: O=C=CCc1ccc(Cl)cc1.[CH2-]C#N
Product: CC#N.O=[C-]/C=C/c1ccc(Cl)cc1
Reaction energy: -10 ± 4 kJ/mol
Barrier: 63 ± 4 kJ/mol

Reactant: O=C=CCc1ccc(Cl)cc1.[CH2-]C#N
Product: N#CCC1C=C(Cl)[CH-]C=C1CC=C=O
Reaction energy: 24 ± 4 kJ/mol
Barrier: 68 ± 4 kJ/mol

Reactant: O=C=CCc1ccc(Cl)cc1.[CH2-]C#N
Product: C#C[O-].N#CCCc1ccc(Cl)cc1
Reaction energy: -67 ± 4 kJ/mol
Barrier: 149 ± 4 kJ/mol


Reactant: C=CCCC=C=O.[Cl-]
Product: C=CCC/C=C(\[O-])Cl
Reaction energy: 19 ± 2 kJ/mol
Barrier: 25 ± 2 kJ/mol


Reactant: C=[O+]C.CC(=C=O)C1CCC1
Product: C=[O+]CO/C=C(/C)C1CCC1
Reaction energy: 14 ± 2 kJ/mol
Barrier: 113 ± 2 kJ/mol

Reactant: C=[O+]C.CC(=C=O)C1CCC1
Product: COC/[O+]=C1\CCCC=C1C
Reaction energy: -255 ± 2 kJ/mol
Barrier: 146 ± 2 kJ/mol


Reactant: CC(=C=O)CN.[Cl-]
Product: CC#C[O-].NCCl
Reaction energy: 159 ± 2 kJ/mol
Barrier: 210 ± 2 kJ/mol

Reactant: CC(=C=O)CN.[Cl-]
Product: CCl.NCC#C[O-]
Reaction energy: 181 ± 2 kJ/mol
Barrier: 221 ± 2 kJ/mol